Computed reactions and their energies (electronic energies, gas phase; products apart; closed-shell steps only; machine-learned potential)

**C=CCOC(C=C)OC(C)=O**
- C=CCO/C=C/COC(C)=O: ΔE = +0.01 ± 0.02 eV  ([3,3] sigmatropic shift)


**C=CC(OC/C=C/O)C(=O)O**
- O=C(O)C1=CCC(O)CCO1: ΔE = -1.00 ± 0.02 eV
- C/C=C/OC/C=C/O.O=C=O: ΔE = -0.52 ± 0.02 eV  (loss of carbon dioxide)
- C=CC(=O)C(=O)O.C=CCO: ΔE = +0.22 ± 0.02 eV
- C=CC=C(O)O.O=C/C=C/O: ΔE = +0.71 ± 0.02 eV
- C=CC(OCCC=O)C(=O)O: ΔE = -0.36 ± 0.02 eV  ([1,3] hydrogen shift)


**C=CCOC/C=C/CC(=O)O**
- C=CC.O=C/C=C/CC(=O)O: ΔE = -0.06 ± 0.02 eV  (loss of propene)
- C=C1COCCC1CC(=O)O: ΔE = -1.03 ± 0.02 eV
- C=CCOC/C=C/C.O=C=O: ΔE = -0.26 ± 0.02 eV  (loss of carbon dioxide)
- C=CCOC/C=C/C=C=O.O: ΔE = +1.52 ± 0.02 eV  (loss of water)
- C=CCOCC1CCC(=O)O1: ΔE = -0.42 ± 0.02 eV


**C=CCOC(C=C)CCO**
- C/C=C/CCO.C=CC=O: ΔE = +0.01 ± 0.02 eV
- C/C=C\CCO.C=CC=O: ΔE = +0.05 ± 0.02 eV
- C=CC.C=CC(=O)CCO: ΔE = -0.20 ± 0.02 eV  (loss of propene)


**C=CCOC(C=C)C(=C)C**
- C=C(C)/C=C/C.C=CC=O: ΔE = -0.19 ± 0.02 eV
- C=CC.C=CC(=O)C(=C)C: ΔE = -0.17 ± 0.02 eV  (loss of propene)
- C=C(C)C1CCCC=CO1: ΔE = -0.97 ± 0.02 eV
- C=CCOC1(C(=C)C)CC1: ΔE = +0.19 ± 0.02 eV
- C=CCOC(C=C)=C(C)C: ΔE = -0.26 ± 0.02 eV  ([1,3] hydrogen shift)
- C=C(C)C1C=CCCCO1: ΔE = -0.83 ± 0.02 eV


**C=CCOC/C=C/NC(C)=O**
- CC(=O)NC1C=COCCC1: ΔE = -0.89 ± 0.03 eV
- C=CC=O.C=CCNC(C)=O: ΔE = +0.20 ± 0.03 eV
- C=CCOCC/C=N\C(C)=O: ΔE = +0.30 ± 0.03 eV
- C=C=O.C=CCOC/C=C/N: ΔE = +1.75 ± 0.03 eV  (loss of ketene)


**C=C[C@H](OC/C=C/[C@@H]1CO1)C(=O)O**
- C=CCOC/C=C/C1CO1.O=C=O: ΔE = -0.28 ± 0.02 eV  (loss of carbon dioxide)
- C=CC(OCC=C=CCO)C(=O)O: ΔE = 0.00 ± 0.02 eV
- O=C1OCC[C@@H]1OC/C=C/[C@@H]1CO1: ΔE = -0.45 ± 0.02 eV


**C=CC(CF)OC/C=C/C(N)=O**
- NC(=O)C1CC=C(CF)OCC1: ΔE = -0.92 ± 0.04 eV
- C[C@H]1[C@@H](CF)OC=C[C@H]1C(N)=O: ΔE = -1.11 ± 0.04 eV